Isomers, calculated energies in kcal/mol (gas phase, no zero-point energy; best shapes found; ±0.6 kcal/mol)

isomer,energy
O=C=Cc1cc(Br)cs1,0
OC#Cc1cc(Br)cs1,29
O=C1C=C2SC=C(Br)C12,29
O=C1C=C2C=C(Br)C1S2,72
O=C1C=C=CC1(Br)C=S,76

isomer,energy
CC1CSC(=O)C1,0
CC(=O)/C(C)=C\S,21
C/C(=C/S)CC=O,30
C=C(O)/C(C)=C/S,32
CC1(CS)CC1=O,49